Computed reactions and their energies (gas phase, no zero-point energy; relative to separate molecules; products apart, ions in contact; closed-shell steps only; machine-learned potential, ±0.7 kcal/mol)

Reactions of N=C=NCF.NCCC=S
  N#CN(CF)C(S)CCN   reaction energy -22 kcal/mol  (addition)
  N#CN(CF)SCCCN   reaction energy -15 kcal/mol  (addition)
  NC/C=C/S/C(N)=N\CF   reaction energy -22 kcal/mol  (addition)
  N=C(/N=C\F)C(S)CCN   reaction energy -26 kcal/mol  (addition)
Reactions of C[C@H]1C(=O)[C@@]1(C)CN
  C/C=C(O)/C(C)=C/N   reaction energy -21 kcal/mol
  C/C=C(/C)CN.[C-]#[O+]   reaction energy -18 kcal/mol  (retro-[2+1] cycloaddition)
  C=C/C(O)=C(\C)CN   reaction energy -13 kcal/mol
  C[C@H]1[C@@]2(O)NC[C@@]12C   reaction energy 3 kcal/mol
Reactions of CCC(CN)N=O
  C=N.CC/C=N/O   reaction energy 8 kcal/mol
  C=N.CC/C=N\O   reaction energy 9 kcal/mol
  CCC(C=N)NO   reaction energy -7 kcal/mol
  CC/C(CN)=[NH+]\[O-]   reaction energy -8 kcal/mol
  CC/C(CN)=N/O   reaction energy -16 kcal/mol  ([1,3] hydrogen shift)
  CC/C(CN)=N\O   reaction energy -17 kcal/mol  ([1,3] hydrogen shift)
Reactions of COC(C)(CP)C(C)=S
  C/C(S)=C(/C)CP.C=O   reaction energy 12 kcal/mol  (loss of formaldehyde)
  CO[C@]1(C)CPS[C@H]1C   reaction energy -29 kcal/mol
  CO[C@]1(C)CP[C@@]1(C)S   reaction energy -5 kcal/mol
  CO[C@]1(C)C=[PH2]S[C@H]1C   reaction energy 13 kcal/mol
  C=C(C)C(C)=S.COP   reaction energy 7 kcal/mol
  C=C(CP)C(C)=S.CO   reaction energy 15 kcal/mol  (loss of methanol)
  C=C(CP)OC.CC=S   reaction energy 22 kcal/mol
Reactions of BCC[C@](C)(C=O)[C@@H](N)Br
  C[C@@]1([C@@H](N)Br)CCBOC1   reaction energy -53 kcal/mol
  BCCC(C)(C=[NH2+])C=O.[Br-]   reaction energy 11 kcal/mol  (dissociation)
  BCC/C(C)=C\O.N=CBr   reaction energy 31 kcal/mol
  BC/C=C(\C)C(N)Br.C=O   reaction energy 28 kcal/mol  (loss of formaldehyde)
  BC=C.C[C@@H](C=O)[C@@H](N)Br   reaction energy 20 kcal/mol
  BC/C=C(\C)C(N)Br.[CH]O   reaction energy 85 kcal/mol
Reactions of C[C@@](CCO)(N=O)[C@@](C)(O)S
  C/C(CCO)=N/O.CC(=O)S   reaction energy -15 kcal/mol
  C/C(CCO)=N\O.C=C(O)S   reaction energy 5 kcal/mol
  CC(=O)C(C)(CCO)N=O.S   reaction energy 9 kcal/mol  (loss of hydrogen sulfide)
Reactions of CPC1(C)CS1.NBC(O)O
  CPC(C)(C)SB(N)C(O)O   reaction energy -39 kcal/mol
  CB(N)C(O)O.CPC(C)=S   reaction energy -10 kcal/mol
Reactions of C=CC(CCN)=C(C)C
  CC(C)=C1CCNC1C   reaction energy -11 kcal/mol
  CC1=CCC=C1CCN.[H][H]   reaction energy 14 kcal/mol  (loss of hydrogen)